Calculated reaction path (gas phase, electronic energies; ±0.8 kcal/mol)

CS(=O)(=O)CNC(=O)CC=[N+]=[N-] → C=NC(=O)CC=[N+]=[N-].CS(=O)O

21
reactant, positions in Å
C 1.89 -1.18 0.92
C 0.41 -0.88 0.74
O -0.45 -1.74 0.80
N 0.12 0.44 0.49
C -1.17 0.82 0.01
C 2.11 -2.37 1.80
N 2.92 -2.27 2.80
N 3.65 -2.18 3.68
S -1.00 1.25 -1.72
C -2.62 1.79 -2.17
O -0.11 2.38 -1.76
O -0.69 0.07 -2.46
H 2.28 -1.35 -0.09
H 2.41 -0.31 1.33
H 0.88 1.08 0.34
H -1.84 -0.04 0.11
H -1.56 1.69 0.53
H 1.58 -3.29 1.69
H -2.55 2.11 -3.21
H -3.31 0.96 -2.07
H -2.90 2.63 -1.54

21
transition state, 44.7 kcal/mol above the reactant
C 1.60 -1.13 0.60
C 0.16 -1.16 1.07
O -0.41 -2.16 1.42
N -0.48 0.11 1.06
C -1.77 0.12 0.82
C 2.47 -2.11 1.30
N 3.29 -1.68 2.21
N 4.03 -1.28 2.98
S -1.25 0.88 -1.49
C -1.89 2.32 -2.33
O -0.01 1.50 -0.84
O -0.94 -0.11 -2.51
H 1.56 -1.34 -0.47
H 2.00 -0.12 0.70
H -0.02 0.96 0.27
H -2.31 -0.82 0.72
H -2.32 1.03 0.97
H 2.36 -3.18 1.23
H -1.13 2.65 -3.03
H -2.80 2.03 -2.85
H -2.10 3.09 -1.59

21
product, 24.0 kcal/mol relative to the reactant
C 1.14 -1.06 0.51
C 0.08 -1.10 1.59
O 0.07 -1.83 2.55
N -0.93 -0.09 1.40
C -2.11 -0.43 1.74
C 2.11 -2.19 0.56
N 3.09 -2.15 1.41
N 3.96 -2.08 2.14
S -1.28 1.27 -1.66
C -0.92 2.62 -2.77
O -0.46 1.95 -0.44
O -0.51 0.12 -2.16
H 0.64 -1.03 -0.46
H 1.63 -0.09 0.60
H -0.61 1.37 0.34
H -2.33 -1.42 2.13
H -2.92 0.28 1.63
H 1.97 -3.13 0.05
H 0.16 2.71 -2.82
H -1.34 2.36 -3.74
H -1.38 3.53 -2.38

Changing bonds at start, saddle and product (Å; atoms numbered as listed): N4–H15 1.01, 1.25, 1.83; C5–S9 1.80, 2.49, 3.89; O11–H15 2.66, 1.24, 0.99


C#CC(C)(SN)C(=C)O → C#C/C(C)=C(\C)O.N=S

18
reactant, positions in Å
C 1.94 -0.46 -1.68
C 0.98 -0.50 -0.95
C -0.23 -0.52 -0.14
C -0.66 -1.96 0.17
S -1.61 0.20 -1.15
N -1.03 1.69 -1.65
C -0.08 0.32 1.11
C 0.86 1.24 1.30
O -1.08 0.05 1.99
H 2.80 -0.45 -2.31
H -1.63 -1.96 0.67
H 0.07 -2.43 0.83
H -0.73 -2.52 -0.76
H -0.84 2.31 -0.87
H -0.21 1.61 -2.23
H 0.87 1.84 2.20
H 1.63 1.39 0.57
H -1.00 0.65 2.74

18
transition state, 41.6 kcal/mol above the reactant
C 2.18 -1.03 -1.58
C 1.21 -0.86 -0.89
C 0.04 -0.72 -0.06
C -0.67 -2.01 0.27
S -1.42 0.23 -1.41
N -1.17 1.85 -1.33
C 0.06 0.33 0.88
C 0.68 1.57 0.56
O -0.84 0.26 1.87
H 3.03 -1.16 -2.20
H -1.57 -1.82 0.86
H -0.01 -2.67 0.84
H -0.94 -2.52 -0.65
H -1.89 2.22 -0.71
H -0.09 1.93 -0.36
H 0.68 2.32 1.34
H 1.63 1.48 0.04
H -0.84 1.09 2.36

18
product, 27.6 kcal/mol relative to the reactant
C 2.29 -1.43 -1.43
C 1.39 -1.08 -0.69
C 0.29 -0.75 0.15
C -0.66 -1.85 0.53
S -1.36 0.67 -1.71
N -2.35 1.56 -0.87
C 0.17 0.51 0.63
C 1.08 1.66 0.33
O -0.86 0.78 1.47
H 3.08 -1.72 -2.06
H -1.53 -1.46 1.03
H -0.16 -2.56 1.20
H -0.97 -2.40 -0.36
H -3.16 0.99 -0.59
H 0.49 2.49 -0.06
H 1.58 1.98 1.25
H 1.82 1.38 -0.40
H -1.06 1.72 1.42

Bond lengths, start to saddle to product (Å; atoms in order): C3–S5 1.86, 2.21, 2.86; N6–H15 1.01, 1.45, 3.11; C8–H15 3.71, 1.26, 1.09